Isomers, calculated energies in kcal/mol (gas phase, electronic energies; best shapes found)

C=C1O[Si@@](C)(N)C(C)(C)[C@H]1C < C=C1CC[C@@H](CC)O[Si@@]1(C)N < C=C(CC)O[Si](C)(N)C(=C)C < CCC(=O)CC/C(C)=[Si](\C)N
0.0, 0.2 ± 0.8, 14.8 ± 0.8, 59.6 ± 0.8

C=CC1=NCCN1C < C=C=C1NCCN1C < C=C[C-]1NCC=[N+]1C < C=C=C(N=C)N(C)C < C=C=C=NCCNC
0.0, 26.3 ± 0.6, 36.9 ± 0.7, 42.4 ± 0.6, 48.1 ± 0.6

C=NC(=C=CBr)CC < CC/C(C#CBr)=N/C < C/C=C(\C#CBr)NC < CCC1=C=C(Br)CN1 < C/N=C1\C(=C/Br)C1C < C=N/C(=C/[C]Br)CC
0.0, 2.7 ± 0.6, 5.9 ± 0.6, 8.4 ± 0.6, 12.9 ± 0.6, 33.3 ± 0.6

C=C[C]N=N < NN=C1C=C1 < N=NC1=CC1 < C1=CCNN=1
0.0, 17.8 ± 0.4, 20.4 ± 0.4, 27.4 ± 0.4

O=C1CNCC1=C=S < O=C1CSC#CCN1 < S=C1OCC2=C1CN2 < OCC1=NCC1=C=S < S=C=C1CNC12CO2
0.0, 25.2 ± 0.6, 29.9 ± 0.6, 31.7 ± 0.6, 49.1 ± 0.6

CC/C(=C\Cl)C(C)(O)CC ≈ C/C=C(\CCl)C(C)(O)CC < CC[C@@]1(CCl)O[C@]1(C)CC
0.0, 0.0, 7.8 ± 0.7

C[C@@H]1O[C@](C)(O)CP1 < CC(=O)CPC(C)O < C/C(O)=C/PC(C)O < C=C(O)CPC(C)O
0.0, 6.4 ± 0.6, 13.5 ± 0.6, 17.6 ± 0.6

C=C1CCOC1N < N=CC1CCOC1 < N/C=C1\CCOC1 < C=C(C=N)CCO < OCCC1=CNC1
0.0, 2.7 ± 0.5, 3.7 ± 0.5, 4.4 ± 0.5, 28.8 ± 0.5

S=C1CC=NN1 < C=C1C=NNS1 < N/N=C\C=C=S < N=NC1CC1=S < N=N[C]CC=S < N/N=C1/CC1=S < C=C([S-])C=[N+]=N
0.0, 21.9 ± 0.5, 33.0 ± 0.4, 56.4 ± 0.4, 57.6 ± 0.4, 59.4 ± 0.4, 73.6 ± 2.0

C=CCC(C)(C)C#N < C=CCN=C=C(C)C < C=C/C=[NH+]\[C-]=C(C)C
0.0, 33.2 ± 0.6, 62.9 ± 0.6